Easiest reactions found, calculated (electronic energies, gas phase; reactants and products apart; closed-shell steps only)

reaction, barrier, reaction energy (kcal/mol)
C=C(BC)C(O)C(C)C -> C=CC.CB/C(C)=C/O | 55.9 ± 0.6 | 14.8 ± 0.6
C=C(BC)C(O)C(C)C -> C=CC(OBC)C(C)C | 60.4 ± 0.6 | -31.1 ± 0.6
C=C(BC)C(O)C(C)C -> C=CBC.CC(C)C=O | 86.5 ± 0.6 | 14.0 ± 0.6
C=C(BC)C(O)C(C)C -> C=C(BC)C=O.CCC | 90.0 ± 0.7 | 12.2 ± 0.6
CC(O)(O)N=C=C(O)F -> CC(=O)O.N#CC(O)F | 17.2 ± 0.6 | -37.3 ± 0.6
CC(O)(O)N=C=C(O)F -> CC(O)(O)[NH+]=C=C([O-])F | 27.5 ± 0.6 | -13.0 ± 0.6
CC(O)(O)N=C=C(O)F -> C=C(O)O.N#CC(O)F | 33.4 ± 0.6 | -10.4 ± 0.6
CC(O)(O)N=C=C(O)F -> CC(=O)O.N=C=C(O)F | 38.0 ± 0.6 | -2.0 ± 0.6
CC(O)(O)N=C=C(O)F -> CC(O)(O)/N=C/C(=O)F | 42.2 ± 0.6 | -40.6 ± 0.6
CC(O)(O)N=C=C(O)F -> CC(=O)N=C=C(O)F.O | 46.2 ± 0.6 | 6.3 ± 0.6
CC(O)(O)N=C=C(O)F -> CC(O)(O)/N=C\C(=O)F | 47.0 ± 0.6 | -37.1 ± 0.6
CC(O)(O)N=C=C(O)F -> CC(O)(O)N=C=C=O.F | 55.2 ± 0.6 | 13.6 ± 0.6
C=N[C@]1(C)S[C@@H](CC)N1C -> CCC(=S)N(C)/C(C)=N\C | 45.0 ± 0.7 | -17.3 ± 0.7
C=N[C@]1(C)S[C@@H](CC)N1C -> C=NC(CC)S/C(C)=N/C | 45.9 ± 0.7 | -4.9 ± 0.7
CC=C=N[C@](C)(C=N)[C@H](C)N -> C/C(=C/N[C@H](C)C#N)[C@H](C)N | 29.1 ± 0.8 | -23.6 ± 0.8
C=N/C(C=O)=C1\NC1Cl -> C=NC1=COC(Cl)C1=N | 27.2 ± 0.6 | -30.2 ± 0.7
C=N/C(C=O)=C1\NC1Cl -> O=CC1=NCN/C1=C\Cl | 39.4 ± 2.1 | -43.8 ± 0.6
C=N/C(C=O)=C1\NC1Cl -> C=N/C(C=O)=C1C=N/1.Cl | 53.2 ± 0.6 | 23.3 ± 0.6
C=N/C(C=O)=C1\NC1Cl -> C=N/C(=C/O)C1=C(Cl)N1 | 57.2 ± 0.7 | 35.2 ± 0.6
C=N/C(C=O)=C1\NC1Cl -> C/N=C(\C=O)C1=NC1Cl | 70.3 ± 0.6 | 1.0 ± 0.6
CC(C)(O)N=O.N/C=C\OO -> CC(C)(O)N(O)N/C=C\OO | 39.1 ± 0.8 | -3.9 ± 0.8